Calculated relative energies of isomers, kcal/mol (electronic energies, gas phase; best shapes found; ±0.7 kcal/mol)

isomer,energy
CC1=CCCCOC1(C)F,0
C=C(CC)C(C)(F)C(C)=O,1
C=C[C@H](C)[C@@](C)(F)C(C)=O,3
C=CCCC(C)(F)C(C)=O,3
CC(=O)C(C)(F)C1CCC1,5
CC(=O)/C(C)=C\CCCF,6
C=C(O)C(C)(F)C1CCC1,18

isomer,energy
C[SiH2]/C=C(/O)C=O,0
C[SiH2]OC1=CC1O,24
C[SiH2][C@H]1C(=O)[C@@H]1O,31